Lowest calculated barriers found (gas phase, electronic energies; products apart; closed-shell steps only; from a machine-learned potential)

Reactions of CNC(=C=C(CO)NC)CO

| product | barrier (kcal/mol) | reaction energy (kcal/mol) |
|---|---|---|
| CN/C(=C/C(C[O-])=[NH+]/C)CO | 26.4 ± 0.8 | +17.5 ± 0.8 |
| C=O.CNC=C=C(CO)NC | 100.0 ± 0.8 | +21.1 ± 0.8 |


Reactions of C=CC(N)C(=C)F

| product | barrier (kcal/mol) | reaction energy (kcal/mol) |
|---|---|---|
| C=C[C@@]1(N)C[C@@H]1F | 66.6 ± 0.5 | +9.6 ± 0.5 |
| C=C=C(N)C=C.F | 77.5 ± 0.5 | +19.9 ± 0.5 |
| C=C.C=C(F)C=N | 78.6 ± 2.1 | +19.0 ± 0.5 |
| C#CF.C/C=C/N | 82.4 ± 0.5 | +52.2 ± 0.5 |
| C=C[C@@H]1C[C@]1(N)F | 86.0 ± 2.1 | +0.8 ± 0.5 |
| NC1CCC=C1F | 106.5 ± 0.5 | -17.4 ± 0.5 |


Reactions of CN/C(S)=C(\C)O

| product | barrier (kcal/mol) | reaction energy (kcal/mol) |
|---|---|---|
| C[NH2+]/C([S-])=C(\C)O | 30.1 ± 0.5 | +14.5 ± 0.5 |
| C.CNC(S)=C=O | 99.0 ± 0.5 | +25.2 ± 0.5 |